Loss of hydrogen: 12 computed examples (gas phase, no zero-point energy; relative to separate molecules; products apart, ions in contact; closed-shell steps only)

reaction energy, barrier in kJ/mol
CC(=O)[C@]1(C[SiH3])C[C@H]1O>>CC(=O)[C@@]12C[SiH2]O[C@@H]1C2.[H][H]  -48 ± 3  179 ± 3
OC[C@@H]1[CH+][C@H](CO)CC1>>OCC1[CH+]C(O)=CCC1.[H][H]  75 ± 2  221 ± 2
CC(=O)C(S)(S)CN>>CC(=O)C([S-])(S)C=[NH2+].[H][H]  175 ± 2  267 ± 2
CN/C=C(\C)[SiH3]>>C=C([SiH3])/C=N/C.[H][H]  137 ± 2  274 ± 2
NCBr.O=CO>>N=CBr.O=CO.[H][H]  140 ± 2  323 ± 2
CSNCS>>CSNC=S.[H][H]  81 ± 1  325 ± 1
OCCCBr>>O=CCCBr.[H][H]  109 ± 1  381 ± 2
C=C(Cl)C(O)Br>>C=C(Cl)C(=O)Br.[H][H]  88 ± 2  383 ± 2
OCBr>>O=CBr.[H][H]  92 ± 1  390 ± 1
COCCBr>>CO/C=C\Br.[H][H]  152 ± 1  426 ± 1
ClCCBr>>Cl/C=C\Br.[H][H]  168 ± 1  477 ± 1
CCBr>>C=CBr.[H][H]  168 ± 1  494 ± 1